Computed reactions, easiest found (electronic energies, gas phase; reactants and products apart; closed-shell steps only; machine-learned potential)

**C[C@@H](Cl)NC1=C[C@H](O)C=C=N1**
→ C#C/N=C(\C=C\O)NC(C)Cl: Ea = 18 ± 1 kcal/mol; ΔE -13 ± 1 kcal/mol
→ C#C/N=C(\C=C/O)NC(C)Cl: Ea = 25 ± 1 kcal/mol; ΔE -15 ± 1 kcal/mol
→ C/C=N/C1=CC(O)C=C=N1.Cl: Ea = 28 ± 1 kcal/mol; ΔE 15 ± 1 kcal/mol
→ C/C=N\C1=CC(O)C=C=N1.Cl: Ea = 28 ± 1 kcal/mol; ΔE 20 ± 1 kcal/mol
→ CC(Cl)NC1=N[C]C=C(O)C1: Ea = 48 ± 1 kcal/mol; ΔE 4 ± 2 kcal/mol
→ C#C/N=C(\CC=O)NC(C)Cl: Ea = 49 ± 1 kcal/mol; ΔE -17 ± 1 kcal/mol


**CC[C@@H]1CN[C@H](C)[C@H]1N=O**
→ CC[C@H]1C=[N+]([O-])[C@@H](C)NC1: Ea = 40 ± 1 kcal/mol; ΔE -8 ± 1 kcal/mol
→ C=N[C@H](C)[C@H](CCC)N=O: Ea = 104 ± 1 kcal/mol; ΔE 14 ± 1 kcal/mol


**C=C(CS)OC(=S)CC(C)N**
→ C=C1CS[C@@](S)(C[C@H](C)N)O1: Ea = 36 ± 1 kcal/mol; ΔE -5 ± 1 kcal/mol
→ C=C(S)OC(=C)CS.CC=N: Ea = 40 ± 1 kcal/mol; ΔE 32 ± 1 kcal/mol
→ C=C([O-])C[SH+]C(=S)CC(C)N: Ea = 48 ± 1 kcal/mol; ΔE 47 ± 1 kcal/mol
→ C=C(S)OC(=C)CS.C=CN: Ea = 49 ± 1 kcal/mol; ΔE 35 ± 1 kcal/mol
→ C=C(CS)OC(=C)SC(C)N: Ea = 53 ± 1 kcal/mol; ΔE 11 ± 1 kcal/mol
→ C[C@@H](N)CC(=S)O[C@]1(C)CS1: Ea = 54 ± 1 kcal/mol; ΔE -4 ± 1 kcal/mol
→ C.C=C(CS)OC(=S)CC=N: Ea = 89 ± 2 kcal/mol; ΔE 20 ± 1 kcal/mol


**CC(C)(N)C/C(CN)=N\N**
→ C.CC(=N)C/C(CN)=N\N: Ea = 88 ± 2 kcal/mol; ΔE 12 ± 1 kcal/mol
→ C/C(CN)=N\N.CC(C)=N: Ea = 96 ± 1 kcal/mol; ΔE 17 ± 1 kcal/mol


**N#CC=O.NO**
→ N#CC(O)ON: Ea = 33 ± 1 kcal/mol; ΔE -19 ± 1 kcal/mol
→ C#N.O=CNO: Ea = 34 ± 1 kcal/mol; ΔE -16 ± 1 kcal/mol
→ N=C(C=O)NO: Ea = 42 ± 1 kcal/mol; ΔE -21 ± 1 kcal/mol
→ N=C(C=O)ON: Ea = 50 ± 1 kcal/mol; ΔE -18 ± 1 kcal/mol


**CC(=S)[C@@](C)(CF)[C@H](C)S**
→ C/C(S)=C(\C)CF.CC=S: Ea = 35 ± 1 kcal/mol; ΔE 23 ± 1 kcal/mol
→ C[C@@H]1S[C@](C)(S)[C@@]1(C)CF: Ea = 36 ± 1 kcal/mol; ΔE -3 ± 1 kcal/mol
→ C/C(S)=C(/C)CF.CC=S: Ea = 40 ± 1 kcal/mol; ΔE 23 ± 1 kcal/mol
→ C=C(S)[C@@](C)(CF)[C@H](C)S: Ea = 58 ± 1 kcal/mol; ΔE 5 ± 1 kcal/mol
→ C.CC(=S)C(C)(C=S)CF: Ea = 91 ± 2 kcal/mol; ΔE 20 ± 1 kcal/mol


**CC(=O)CC#N.CNC**
→ CC(=O)CC(=N)N(C)C: Ea = 44 ± 1 kcal/mol; ΔE -16 ± 1 kcal/mol


**CC(=O)NC#N.CS**
→ C/C(O)=N/C#N.CS: Ea = 36 ± 1 kcal/mol; ΔE 5 ± 1 kcal/mol
→ CSC(C)(O)NC#N: Ea = 40 ± 1 kcal/mol; ΔE 0 ± 1 kcal/mol
→ CSC(=N)NC(C)=O: Ea = 49 ± 1 kcal/mol; ΔE -21 ± 1 kcal/mol
→ CC(O)(CS)NC#N: Ea = 83 ± 1 kcal/mol; ΔE -6 ± 1 kcal/mol